Computed barriers for different R in [R]C1=CC(=O)C=CC1=O with formic acid (addition) (electronic energies, gas phase; relative to separate molecules; lowest routes found)

R = acetyl: CC(=O)C1=CC(=O)C=CC1=O.O=CO → CC(=O)C1=CC(=O)CC(OC=O)C1=O

barrier, reaction energy (kJ/mol)
R = methylsulfonyl, 153 ± 4, -35 ± 4
R = difluoromethyl, 161 ± 4, -36 ± 4
R = 2-hydroxyethyl, 164 ± 3, -33 ± 2
R = aminomethyl, 159 ± 4, -38 ± 4
R = acetyl, 156 ± 3, -40 ± 2
R = trifluoromethoxy, 170 ± 5, -35 ± 5
R = trifluoromethyl, 157 ± 5, -34 ± 4